Computed reactions, easiest found (gas phase, no zero-point energy; relative to separate molecules; products apart, ions in contact; closed-shell steps only)

product, reaction energy, barrier (kcal/mol)

From FC1(Cl)CCC1.FC1=C2OC12
FC1=CO[C@@H]1[C@H]1CC[C@]1(F)Cl	-80.1 ± 0.8	27.5 ± 0.8

* * *

From C=C(C)/C=C\C#[N+][B-](F)(F)F
CC1=CC(C#[N+][B-](F)(F)F)C1	9.0 ± 0.8	44.0 ± 0.8  (ring closure (ring of 4))
C=C(C)/C=C\C(F)=N\B(F)F	25.5 ± 0.8	45.1 ± 0.8  ([1,3] shift of a group)
CC1=CC=C=[N+]([B-](F)(F)F)C1	34.4 ± 0.8	51.1 ± 0.8  (ring closure (ring of 6))
Cc1ccc[n+]([B-](F)(F)F)c1	-43.7 ± 0.8	82.8 ± 2.2

* * *

From [SiH3]N1COC2=C(C2)C1
C=C1[C]OCN([SiH3])C1	-2.5 ± 0.6	17.9 ± 0.6  (ring opening)
C=C1CC1=O.C=N[SiH3]	8.5 ± 0.6	24.9 ± 0.6  (retro-[4+2] cycloaddition)

* * *

From N[C@@H]1O[C@@](O)(F)C1=O
N=CC(=O)C(O)(O)F	-9.5 ± 0.6	28.3 ± 0.6
NC(O)C(=O)C(=O)F	-12.2 ± 0.6	43.0 ± 0.6

* * *

From OC1CCCOC1=S
O=CCCCO[C]S	52.3 ± 0.6	55.9 ± 0.6
C=CCC(O)C(=O)S	4.7 ± 0.6	57.3 ± 0.6
C=CCC(O)C(O)=S	9.2 ± 0.6	68.0 ± 0.6
C=CCO/C(S)=C/O	33.9 ± 0.6	68.2 ± 0.6
O=CCCC(O)C=S	13.3 ± 0.6	70.9 ± 0.6
O.S=C1C=CCCO1	9.9 ± 0.6	71.0 ± 0.6  (loss of water)
OCCCC(O)=C=S	28.8 ± 0.6	75.3 ± 0.6
CCCOC(=S)C=O	9.3 ± 0.6	95.5 ± 0.6

* * *

From C/[O+]=C/C(O)C(C)(C)C
C[O+]1[C@@H](O)[C@@H]1C(C)(C)C	4.4 ± 0.4	17.3 ± 0.4
C.C/[O+]=C/C(O)=C(C)C	4.5 ± 0.4	55.8 ± 0.4  (loss of methane)
C/[O+]=C/OCC(C)(C)C	-15.2 ± 0.4	73.7 ± 0.4

* * *

From CC/C=C(\N)NCC
C=C.CCCC(=N)N	11.3 ± 0.6	51.7 ± 0.6  (loss of ethylene)
CC/C=C(\[NH3+])[N-]CC	44.1 ± 0.6	53.0 ± 0.6  ([1,3] hydrogen shift)
CCC/C(N)=N/CC	-9.2 ± 0.6	54.2 ± 0.6  ([1,3] hydrogen shift)
C.C=CC(=N)NCC	10.4 ± 0.6	68.0 ± 0.6  (loss of methane)
C=C.CCC=C(N)N	20.7 ± 0.6	75.5 ± 0.6  (loss of ethylene)

* * *

From CCCCOC(C)C=N
C/C=C/N.CCCC=O	6.9 ± 0.6	53.9 ± 0.6
C=CC=N.CCCCO	16.0 ± 0.6	69.9 ± 0.6
CCCCO/C(C)=C/N	1.5 ± 0.6	70.9 ± 0.6  ([1,3] hydrogen shift)
C=CCC.CC(O)C=N	13.2 ± 0.6	72.3 ± 0.6
C=N.C[CH-]/[O+]=C\CCC	75.4 ± 0.6	80.3 ± 0.6
C=COCCCC.C=N	26.6 ± 0.6	87.2 ± 2.1